[R]C(C=C)OC=C ([3,3] sigmatropic shift): calculated barriers for 48 substituents R (electronic energies, gas phase; lowest routes found)

R = methylthio: C=COC(C=C)SC → CS/C=C/CCC=O

| R | barrier (kJ/mol) | reaction energy (kJ/mol) |
|---|---|---|
| amino | 102 ± 2 | -71 ± 2 |
| 2-thienyl | 109 ± 3 | -94 ± 3 |
| propynyl | 110 ± 2 | -101 ± 2 |
| ethynyl | 112 ± 1 | -102 ± 1 |
| methoxy | 114 ± 1 | -71 ± 1 |
| dimethylphosphino | 114 ± 3 | -82 ± 3 |
| cyano | 114 ± 2 | -106 ± 2 |
| silyl | 115 ± 2 | -93 ± 2 |
| isopropenyl | 115 ± 2 | -91 ± 2 |
| 4-pyridyl | 115 ± 4 | -88 ± 4 |
| cyclopropyl | 117 ± 2 | -77 ± 2 |
| phenyl | 117 ± 2 | -85 ± 2 |
| dihydroxyboryl | 118 ± 3 | -78 ± 3 |
| trimethylsilyl | 118 ± 3 | -84 ± 3 |
| acetamido | 118 ± 3 | -70 ± 3 |
| oxiranyl | 118 ± 2 | -82 ± 2 |
| carboxy | 119 ± 2 | -93 ± 2 |
| chloromethyl | 119 ± 2 | -80 ± 2 |
| 4-cyanophenyl | 120 ± 4 | -85 ± 4 |
| methylthio | 120 ± 2 | -71 ± 2 |
| fluoromethyl | 121 ± 2 | -81 ± 2 |
| mercapto | 122 ± 2 | -79 ± 2 |
| cyclobutyl | 122 ± 2 | -74 ± 2 |
| allyl | 123 ± 2 | -73 ± 2 |
| carbamoyl | 123 ± 3 | -77 ± 3 |
| hydroxy | 123 ± 1 | -65 ± 1 |
| difluoromethyl | 124 ± 3 | -84 ± 3 |
| methyl | 124 ± 1 | -71 ± 1 |
| isopropyl | 124 ± 2 | -71 ± 2 |
| tert-butyl | 125 ± 2 | -69 ± 2 |
| cyanomethyl | 125 ± 3 | -72 ± 3 |
| formyl | 125 ± 1 | -92 ± 1 |
| ethyl | 125 ± 1 | -70 ± 1 |
| methoxymethyl | 126 ± 2 | -73 ± 2 |
| carboxymethyl | 126 ± 2 | -70 ± 2 |
| propargyl | 127 ± 2 | -70 ± 2 |
| acetyl | 128 ± 2 | -78 ± 2 |
| 2-hydroxyethyl | 128 ± 2 | -62 ± 2 |
| trifluoromethyl | 131 ± 3 | -83 ± 3 |
| acetoxy | 131 ± 2 | -57 ± 2 |
| H | 132 ± 1 | -73 ± 1 |
| 4-methylphenyl | 134 ± 2 | -86 ± 2 |
| trifluoromethoxy | 135 ± 3 | -64 ± 3 |
| 4-(trifluoromethyl)phenyl | 135 ± 5 | -85 ± 5 |
| phenoxy | 136 ± 2 | -61 ± 2 |
| hydroxymethyl | 139 ± 1 | -62 ± 1 |
| methylsulfinyl | 140 ± 3 | -82 ± 3 |
| nitro | 142 ± 3 | -67 ± 3 |